Calculated barriers (gas phase, electronic energies; relative to separate molecules; closed-shell steps only)

Reactions of COc1ccc(/C=N/C(=O)CC#N)cc1

| product | barrier (kJ/mol) | kind |
|---|---|---|
| C=C=NC(N=C=O)c1ccc(OC)cc1 | 181 ± 4 | [3,3] sigmatropic shift |

---

Reactions of CO/C=N\C(=O)CC1CCC1

| product | barrier (kJ/mol) | kind |
|---|---|---|
| C=NC(=O)CC1CCC1.C=O | 327 ± 3 | loss of formaldehyde |

---

Reactions of C/C=C\C(=O)F.ONCSCCl

| product | barrier (kJ/mol) | kind |
|---|---|---|
| C/C=C\C(=O)[NH+]([O-])CSCCl.F | 108 ± 4 |  |

---

Reactions of [SiH3]c1cccc(C2CCC2)c1

| product | barrier (kJ/mol) | kind |
|---|---|---|
| C=CC(C)c1cccc([SiH3])c1 | 330 ± 9 |  |

---

Reactions of C=C(C)CC(=O)/N=C\CCO

| product | barrier (kJ/mol) | kind |
|---|---|---|
| C=C(C)CC(CCO)N=C=O | 120 ± 3 | [3,3] sigmatropic shift |

---

Reactions of CC#CC(N)O.CN1OC=C1O

| product | barrier (kJ/mol) | kind |
|---|---|---|
| C/C=C(\[C@H](N)O)[C@@H]1ON(C)C1=O | 83 ± 4 | addition |
| C/C(=C/[C@H](N)O)[C@@H]1ON(C)C1=O | 237 ± 4 | addition |

---

Reactions of CS(=O)CC(=O)/N=C/CCl

| product | barrier (kJ/mol) | kind |
|---|---|---|
| [CH2-][S+](C)OC(CCl)N=C=O | 156 ± 3 | [3,3] sigmatropic shift |
| [CH2-][S+]1CC(=O)NC(CCl)O1 | 216 ± 3 |  |
| C[S+]1C=C([O-])NC(CCl)O1 | 269 ± 3 |  |

---

Reactions of C/C=C(/CC)COCC

| product | barrier (kJ/mol) | kind |
|---|---|---|
| C=C(CC)CC.CC=O | 201 ± 2 | loss of acetaldehyde |
| C=CC(=C)CC.CCO | 279 ± 2 | loss of ethanol |